Calculated reaction path (electronic energies, gas phase; ±3 kJ/mol)

C[C@H]1C[C@@H]2O[C@@]1(Cl)O[C@@H]2O → C[C@H]1C[C@@H](C=O)O[C@]1(O)Cl

Start (Å)
C -1.18 0.39 1.65
C -0.79 0.83 0.26
C 0.73 1.09 0.04
C 1.02 0.16 -1.14
O -0.20 0.22 -1.90
C -1.01 -0.22 -0.83
Cl -2.66 -0.46 -1.34
O -0.44 -1.46 -0.45
C 0.96 -1.29 -0.67
O 1.70 -1.47 0.50
H -2.24 0.14 1.69
H -0.98 1.19 2.37
H -0.61 -0.49 1.94
H -1.36 1.71 -0.04
H 1.32 0.84 0.92
H 0.93 2.12 -0.24
H 1.87 0.41 -1.77
H 1.27 -2.00 -1.44
H 1.72 -2.41 0.70

Saddle point (Å), 193 kJ/mol above the start
C 1.86 -0.86 -0.09
C 0.38 -0.94 -0.43
C -0.59 -0.90 0.78
C -1.55 0.23 0.37
O -1.56 0.16 -1.06
C -0.17 0.23 -1.25
Cl 0.23 0.20 -2.95
O 0.18 1.48 -0.68
C -0.90 1.60 0.64
O 0.06 1.74 1.51
H 2.45 -0.76 -1.00
H 2.17 -1.78 0.41
H 2.08 -0.03 0.57
H 0.19 -1.83 -1.02
H -1.14 -1.83 0.88
H -0.09 -0.66 1.71
H -2.57 0.16 0.74
H -1.55 2.45 0.41
H 0.71 1.50 0.39

Product (Å), 1 kJ/mol from the start
C 1.88 -1.06 -0.26
C 0.38 -0.89 -0.42
C -0.39 -0.67 0.89
C -1.54 0.26 0.47
O -1.39 0.51 -0.93
C -0.05 0.34 -1.21
Cl 0.13 0.09 -2.98
O 0.60 1.51 -0.83
C -1.55 1.58 1.22
O -1.29 1.67 2.40
H 2.36 -1.13 -1.24
H 2.10 -1.98 0.29
H 2.31 -0.24 0.30
H -0.04 -1.75 -0.94
H -0.75 -1.60 1.31
H 0.23 -0.17 1.64
H -2.52 -0.19 0.61
H -1.83 2.46 0.62
H 1.54 1.41 -1.01

Bond lengths, start to saddle to product (Å; atoms in order): O8–C9 1.43, 1.71, 2.97; O10–H19 0.96, 1.32, 4.44; O8–H19 2.63, 1.19, 0.96


CS(=O)(=O)OCc1ccco1.[C-]#N → C#N.C=S(=O)([O-])OCc1ccco1 (hydrogen transfer between molecules)

Start (Å)
C -0.43 -0.20 1.27
O -0.80 0.12 -0.09
S -0.60 1.65 -0.48
C -1.19 1.54 -2.12
O -1.46 2.45 0.33
O 0.80 1.95 -0.45
C 0.90 -0.85 1.35
C 2.17 -0.41 1.20
C 3.02 -1.55 1.37
C 2.19 -2.59 1.62
O 0.89 -2.19 1.62
H -0.47 0.71 1.88
H -1.20 -0.89 1.63
H -2.21 1.13 -2.16
H -0.49 0.92 -2.67
H -1.17 2.56 -2.50
H 2.45 0.60 0.95
H 4.09 -1.58 1.31
H 2.36 -3.64 1.82
C -4.04 0.24 -2.97
N -4.92 -0.32 -3.51

Saddle point (Å), 50 kJ/mol above the start
C -0.48 -0.16 1.21
O -0.87 0.16 -0.13
S -0.64 1.72 -0.53
C -1.11 1.64 -2.14
O -1.56 2.50 0.25
O 0.76 1.96 -0.25
C 0.83 -0.85 1.27
C 2.12 -0.45 1.10
C 2.93 -1.61 1.28
C 2.08 -2.63 1.56
O 0.80 -2.19 1.56
H -0.46 0.75 1.81
H -1.25 -0.82 1.60
H -2.36 0.82 -2.32
H -0.29 1.24 -2.73
H -1.36 2.66 -2.43
H 2.41 0.55 0.83
H 4.00 -1.68 1.21
H 2.22 -3.67 1.77
C -3.46 0.14 -2.60
N -4.43 -0.42 -2.93

Product (Å), 34 kJ/mol from the start
C -0.62 0.11 1.21
O -0.96 0.42 -0.14
S -0.58 1.98 -0.59
C -1.05 2.01 -2.16
O -1.41 2.78 0.29
O 0.85 2.04 -0.37
C 0.62 -0.71 1.31
C 1.94 -0.44 1.11
C 2.63 -1.67 1.33
C 1.69 -2.59 1.64
O 0.45 -2.03 1.63
H -0.52 1.03 1.78
H -1.45 -0.47 1.62
H -1.92 0.10 -2.39
H -0.21 2.04 -2.85
H -1.88 2.68 -2.33
H 2.32 0.51 0.81
H 3.69 -1.85 1.26
H 1.72 -3.64 1.88
C -2.44 -0.84 -2.66
N -2.99 -1.80 -2.98

Changing bonds at start, saddle and product (Å; atoms numbered as listed): C4–H14 1.10, 1.51, 2.12; H14–C20 2.19, 1.32, 1.10